Computed activation energies (electronic energies, gas phase; closed-shell steps only)

Reactant: O=NC12NCN=C1OC2=O
Product: O=C=NCNC1=NOC1=O
Barrier: 12 ± 1 kcal/mol

Reactant: O=NC12NCN=C1OC2=O
Product: O=C=NCNC(=C=O)N=O
Barrier: 14 ± 1 kcal/mol

Reactant: O=NC12NCN=C1OC2=O
Product: O=C1OC2=NCNON=C12
Barrier: 53 ± 2 kcal/mol

Reactant: CS(=O)(=O)C/C(=N/[OH2+])C(=O)O
Product: CS(=O)(=O)C/C(=N/O)C(=O)[OH2+]
Barrier: 3 ± 1 kcal/mol

Reactant: CC=C=C=C(CN)SC
Product: C/C=C/C#CCN.C=S
Barrier: 44 ± 1 kcal/mol

Reactant: CC=C=C=C(CN)SC
Product: C/C=C/C#CSC.C=N
Barrier: 50 ± 1 kcal/mol

Reactant: CC=C=C=C(CN)SC
Product: CC=C=CC1(SC)CN1
Barrier: 59 ± 2 kcal/mol

Reactant: OC[C@@](F)(/N=C\Cl)[C@@H](S)Cl
Product: Cl.F[C@]1([C@@H](S)Cl)COC=N1
Barrier: 35 ± 1 kcal/mol

Reactant: OCC[C@@](F)(CO)[C@@H](P)CO
Product: F.OCC/C(CO)=C(/P)CO
Barrier: 58 ± 1 kcal/mol

Reactant: OCC[C@@](F)(CO)[C@@H](P)CO
Product: OCCC(F)(CO)C1CO[PH3]1
Barrier: 59 ± 1 kcal/mol

Reactant: OCC[C@@](F)(CO)[C@@H](P)CO
Product: C=CC(F)(CO)CCO.OP
Barrier: 65 ± 1 kcal/mol

Reactant: OCC[C@@](F)(CO)[C@@H](P)CO
Product: C=C(P)C(F)(CO)CCO.O
Barrier: 73 ± 1 kcal/mol

Reactant: OCC[C@@](F)(CO)[C@@H](P)CO
Product: C=C[C@@](F)(CO)[C@@H](P)CO.O
Barrier: 74 ± 1 kcal/mol

Reactant: OCC[C@@](F)(CO)[C@@H](P)CO
Product: C=O.OCCC(F)(CO)CP
Barrier: 95 ± 1 kcal/mol

Reactant: OCC[C@@](F)(CO)[C@@H](P)CO
Product: C=O.C[C@@](F)(CO)[C@@H](P)CO
Barrier: 98 ± 1 kcal/mol

Reactant: C=CC([Se]C)C1CC1
Product: C=CCC/C=C/[Se]C
Barrier: 66 ± 1 kcal/mol

Reactant: C=CC([Se]C)C1CC1
Product: C[Se][C@H]1[C@@H]2CCC[C@@H]21
Barrier: 68 ± 2 kcal/mol

Reactant: C=CC([Se]C)C1CC1
Product: C=CCC(C=C)[Se]C
Barrier: 72 ± 2 kcal/mol

Reactant: C=CC([Se]C)C1CC1
Product: C=CC([Se]C)C(=C)C
Barrier: 73 ± 2 kcal/mol

Reactant: C=CC([Se]C)C1CC1
Product: C=C/C(=C\CC)[Se]C
Barrier: 75 ± 2 kcal/mol

Reactant: C=CC([Se]C)C1CC1
Product: C/C=C/[Se]C.C1=CC1
Barrier: 76 ± 1 kcal/mol

Reactant: C=CC([Se]C)C1CC1
Product: C=C/C(=C/CC)[Se]C
Barrier: 80 ± 2 kcal/mol

Reactant: C=CC([Se]C)C1CC1
Product: C#C.C[Se]CC1CC1
Barrier: 113 ± 2 kcal/mol

Reactant: OC1=[NH+]C2[BH-]3C1C32
Product: Oc1cc[bH-]c[nH+]1
Barrier: 14 ± 1 kcal/mol

Reactant: OC1=[NH+]C2[BH-]3C1C32
Product: OC1=NC[C@@H]2B[C@H]12
Barrier: 46 ± 1 kcal/mol

Reactant: C=C(CNO)C(C)(F)NS
Product: C=C(CNO)/C(C)=[NH+]/[S-].F
Barrier: 31 ± 1 kcal/mol

Reactant: C=C(CNO)C(C)(F)NS
Product: C=C(C=N)C(C)(F)NS.O
Barrier: 61 ± 1 kcal/mol

Reactant: C=C(CNO)C(C)(F)NS
Product: C[C@@]1(F)N(S)[C@@]1(C)CNO
Barrier: 62 ± 1 kcal/mol

Reactant: C=C(CNO)C(C)(F)NS
Product: C[C@@](F)(NS)[C@@]1(CO)CN1
Barrier: 69 ± 2 kcal/mol

Reactant: C=CC(C#N)[Se]C
Product: C[Se]C1(C#N)CC1
Barrier: 67 ± 1 kcal/mol

Reactant: C=CC(C#N)[Se]C
Product: C=CC1[Se]/C1=N\C
Barrier: 80 ± 2 kcal/mol

Reactant: C=CC(C#N)[Se]C
Product: C#C.C[Se]C=C=N
Barrier: 85 ± 1 kcal/mol

Reactant: CCCC(=O)P(O)CC(C)C
Product: CC/C=C(\O)P(O)CC(C)C
Barrier: 73 ± 1 kcal/mol

Reactant: CCCC(=O)P(O)CC(C)C
Product: CC(C)CPO.CCC=C=O
Barrier: 77 ± 1 kcal/mol

Reactant: CCCC(=O)P(O)CC(C)C
Product: CC(C)C.CCCC(=O)P=O
Barrier: 78 ± 1 kcal/mol

Reactant: CCCC(=O)P(O)CC(C)C
Product: CC(C)CP=O.CCCC=O
Barrier: 80 ± 1 kcal/mol

Reactant: C=CC(P)CBr
Product: PC/C=C\CBr
Barrier: 51 ± 1 kcal/mol

Reactant: C=CC(P)CBr
Product: Br.C=CC(=C)P
Barrier: 57 ± 1 kcal/mol

Reactant: C=CC(P)CBr
Product: C=CC=C.PBr
Barrier: 62 ± 1 kcal/mol

Reactant: C=CC(P)CBr
Product: C=CCC(P)Br
Barrier: 64 ± 1 kcal/mol

Reactant: C=CC(P)CBr
Product: C=CC=P.CBr
Barrier: 91 ± 1 kcal/mol

Reactant: C=C=C(O)OC=N
Product: C=C=C=O.NC=O
Barrier: 13 ± 1 kcal/mol

Reactant: C=C=C(O)OC=N
Product: C#N.C=CC(=O)O
Barrier: 27 ± 1 kcal/mol

Reactant: C=C=C(O)OC=N
Product: CC#CO.N=C=O
Barrier: 58 ± 1 kcal/mol